Lowest calculated barriers found (gas phase, electronic energies; products apart)

Start: C/C=C(\C=O)C(C)=C(C)C

| product | barrier (kcal/mol) | reaction energy (kcal/mol) |
|---|---|---|
| C=C/C(=C\O)C(C)=C(C)C | 33.2 ± 0.4 | 7.4 ± 0.4 |
| C=C(C)/C(C)=C(/C=O)CC | 39.2 ± 0.5 | 0.2 ± 0.4 |
| CC1=C(C)[C@@H](C=O)[C@H](C)C1 | 89.5 ± 0.5 | -18.4 ± 0.4 |

Start: C=C(C)/N=C(\C)N(C)O

| product | barrier (kcal/mol) | reaction energy (kcal/mol) |
|---|---|---|
| C=C(N=C(C)C)N(C)O | 42.2 ± 0.6 | 7.0 ± 0.6 |
| C=N/C(C)=N/C(=C)C.O | 63.6 ± 0.6 | -17.1 ± 0.6 |
| C.C=C=NC(=C)N(C)O | 89.5 ± 0.6 | 39.5 ± 0.6 |

Start: NC1=CC(/C(F)=C/S)C=C1

| product | barrier (kcal/mol) | reaction energy (kcal/mol) |
|---|---|---|
| NC1=CCC(/C(F)=C/S)=C1 | 28.6 ± 0.7 | -6.2 ± 0.7 |
| NC1=C[C@@H]2[C@@H]3[C@H]1[C@]3(F)[C@@H]2S | 47.8 ± 0.7 | 20.6 ± 0.7 |
| NC1=C[C@@H]2[C@H](C1)[C@@]2(F)C=S | 59.5 ± 0.7 | 7.5 ± 0.7 |
| N=C1C=CC(/C(F)=C/S)C1 | 72.4 ± 0.7 | -3.2 ± 0.7 |

Start: C[Si@@H]1[C@H]2OC[C@]1(C)O2

| product | barrier (kcal/mol) | reaction energy (kcal/mol) |
|---|---|---|
| C/[SiH]=C/OCC(C)=O | 43.9 ± 2.1 | 13.9 ± 0.6 |
| C[C@H]1CO[C@H]2O[Si@]21C | 54.4 ± 0.6 | -24.6 ± 0.6 |
| C=C1CO[C@@H](O)[Si@H]1C | 58.3 ± 0.6 | -15.3 ± 0.6 |
| C[Si]1=COC1(C)CO | 63.0 ± 0.6 | 25.5 ± 0.6 |

Start: C[C@@H](C=S)[C@H](O)CN

| product | barrier (kcal/mol) | reaction energy (kcal/mol) |
|---|---|---|
| C[C@@H]1[C@H](O)C[NH2+][C@H]1[S-] | 11.0 ± 0.6 | 7.5 ± 0.6 |
| C/C=C/S.N/C=C\O | 42.0 ± 0.6 | 22.5 ± 0.6 |
| C[C@H]1[C@@H](S)O[C@@H]1CN | 43.8 ± 0.6 | 9.1 ± 0.6 |
| C/C=C(/O)CN.C=S | 58.6 ± 0.6 | 26.7 ± 0.6 |
| C/C(C=S)=C\CN.O | 64.5 ± 0.6 | 10.4 ± 0.6 |
| CC(C=S)/C=C\N.O | 76.4 ± 0.6 | 8.9 ± 0.6 |

Start: CNCC[C@@H]1NN2S[C@H]12

| product | barrier (kcal/mol) | reaction energy (kcal/mol) |
|---|---|---|
| CNCCC1NN=C1S | 27.4 ± 0.6 | -18.9 ± 0.6 |
| CNCCC1NNC1=S | 31.0 ± 0.6 | -26.0 ± 0.6 |
| CNCC[C@@H]1N=N[C@@H]1S | 46.5 ± 0.7 | -17.8 ± 0.6 |